Calculated reactions (electronic energies, gas phase; relative to separate molecules; closed-shell steps only)

Reactions of CS/C=N/C(C)N(C)C

| product | barrier (kcal/mol) |
|---|---|
| C/C=N/CSC.C=NC | 56.5 ± 0.6 |
| CSC#N.C[CH-][NH+](C)C | 82.5 ± 0.6 |

Reactions of BrOC1=CN1.NC(=O)P1CC1

| product | barrier (kcal/mol) |
|---|---|
| N[C@@](O)([C@@H]1N=C1OBr)P1CC1 | 8.3 ± 0.8 |
| BrOC1=NC1.N=C(O)P1CC1 | 20.4 ± 0.8 |

Reactions of C#CC(=S)N=C.C/C=C(\O)SS

| product | barrier (kcal/mol) |
|---|---|
| C=[NH+]C([S-])=C=CC(C)C(=O)SS | 16.5 ± 0.8 |
| C=NC(=S)C(=C)C(C)C(=O)SS | 20.9 ± 0.9 |

Reactions of NC[C@@H]1N[C@H]1[SiH3]

| product | barrier (kcal/mol) |
|---|---|
| NC/C=N/C[SiH3] | 66.8 ± 0.4 |
| [NH3+]C[C-]1NC1[SiH3] | 76.8 ± 0.5 |
| NCC1C[SiH2]N1 | 78.9 ± 0.5 |